[4+2] cycloaddition: 10 computed examples (gas phase, electronic energies; relative to separate molecules; from a machine-learned potential)

barrier in kcal/mol
C1=CCC=C1.C=O>>C1=C[C@H]2C[C@@H]1CO2  17.5 ± 0.3
C=Cc1ccco1.c1ccoc1>>C1=C[C@H]2O[C@@H]1C[C@@H]2c1ccco1  24.1 ± 0.5
C=CO.Fc1ccco1>>O[C@H]1C[C@@]2(F)C=C[C@@H]1O2  24.1 ± 0.6
C=C/C=C/OC.O=CCCl>>CO[C@H]1C=CCO[C@@H]1CCl  27.7 ± 0.7
C=CO.c1coc(-c2cccs2)c1>>O[C@H]1C[C@@]2(c3cccs3)C=C[C@@H]1O2  27.9 ± 0.9
C=CC(=C)C.O=CCCO>>CC1=CCC(CCO)OC1  30.5 ± 0.4
Cc1ccco1.c1cc[nH]c1>>C[C@]12C=C[C@H](O1)[C@@H]1NC=C[C@@H]12  36.0 ± 0.8
O=Cc1ccco1.c1ccncc1>>O=CC1=C[C@H]2[C@@H](O1)[C@H]1C=C[C@@H]2N=C1  37.6 ± 0.9
Brc1ccco1.Oc1ccccc1>>OC1=C[C@H]2C=C[C@@H]1[C@@H]1OC(Br)=C[C@H]21  40.6 ± 0.9
C#[N+][O-].O=Cc1ccco1>>[O-][N+]1=COC=C2OC=CC21  41.7 ± 2.1